Computed activation energies (electronic energies, gas phase; relative to separate molecules; ±0.8 kcal/mol)

Start: CC#CC#CBr.CC(=O)/C=C/S
* CC#C/C=C(\Br)C(C=S)C(C)=O, barrier 29 kcal/mol
* CC(=O)[C@@H]1C(Br)=C=C=C(C)[C@H]1S, barrier 29 kcal/mol
* CC#CC1=C(Br)[C@@H](S)[C@@H]1C(C)=O, barrier 30 kcal/mol
* CC1=C=C=C(Br)OC1(C)/C=C/S, barrier 35 kcal/mol
* C=C=C(C#CBr)C(C)(O)/C=C/S, barrier 35 kcal/mol
* C=C(/C=C/S)O/C(C)=C/C#CBr, barrier 41 kcal/mol